Easiest reactions found, calculated (gas phase, no zero-point energy; reactants and products apart; closed-shell steps only)

From NC=C=C/C=C\O
  N/C=C\C=C/C=O   ΔE = -93 ± 2 kJ/mol; barrier 60 ± 2 kJ/mol
  N=C/C=C/C=C\O   ΔE = -71 ± 2 kJ/mol; barrier 222 ± 2 kJ/mol

* * *

From CCC(C)PN
  CCC(C)=P.N   ΔE = 101 ± 2 kJ/mol; barrier 267 ± 2 kJ/mol
  C.CC/C=P\N   ΔE = 63 ± 2 kJ/mol; barrier 372 ± 9 kJ/mol
  CCCC.N=P   ΔE = 133 ± 2 kJ/mol; barrier 376 ± 2 kJ/mol

* * *

From C=C(O)C(O)/C(C)=N/N
  CC(=O)C(O)/C(C)=N/N   ΔE = -52 ± 3 kJ/mol; barrier 249 ± 3 kJ/mol
  C=C1[C@@H](O)[C@@](C)(O)N1N   ΔE = 41 ± 3 kJ/mol; barrier 258 ± 3 kJ/mol
  C/C(CO)=N\N.C=C=O   ΔE = 76 ± 3 kJ/mol; barrier 382 ± 3 kJ/mol

* * *

From COC(C)(O)Cl.CSC(=O)C=O
  CO[C@@](C)(Cl)O[C@@](O)(C=O)SC   ΔE = 8 ± 4 kJ/mol; barrier 157 ± 4 kJ/mol

* * *

From C/C(N=C=O)=N/C(=N)O
  Cc1nc(O)[nH]c(=O)n1   ΔE = -112 ± 3 kJ/mol; barrier 81 ± 3 kJ/mol
  C/C(N=C=O)=N/C(N)=O   ΔE = -67 ± 3 kJ/mol; barrier 147 ± 3 kJ/mol
  Cc1nc(=O)[nH]c(=O)[nH]1   ΔE = -159 ± 3 kJ/mol; barrier 261 ± 3 kJ/mol
  Cc1nc(=O)oc(=N)[nH]1   ΔE = -54 ± 3 kJ/mol; barrier 284 ± 3 kJ/mol

* * *

From CC([SiH3])CS.CN1OCC1=O
  C[C@@H](CS)[SiH2]O[C@@H]1CON1C   ΔE = -135 ± 3 kJ/mol; barrier 135 ± 3 kJ/mol